Lowest calculated barriers found (electronic energies, gas phase; reactants and products apart; closed-shell steps only; from a machine-learned potential)

Reactant: C=CO.COCF
Product: C=COC.OCF
Barrier: 72 ± 1 kcal/mol
Reaction energy: 2 ± 1 kcal/mol

Reactant: C=CO.COCF
Product: CCC(O)OCF
Barrier: 81 ± 1 kcal/mol
Reaction energy: -33 ± 1 kcal/mol

Reactant: C=CO.COCF
Product: COC(F)CCO
Barrier: 98 ± 1 kcal/mol
Reaction energy: -25 ± 1 kcal/mol

Reactant: C=CO.CF
Product: CC(O)CF
Barrier: 66 ± 2 kcal/mol
Reaction energy: -27 ± 1 kcal/mol

Reactant: C=CO.CF
Product: OCCCF
Barrier: 73 ± 1 kcal/mol
Reaction energy: -23 ± 1 kcal/mol

Reactant: C=CO.CF
Product: CC[C]O.F
Barrier: 75 ± 1 kcal/mol
Reaction energy: 29 ± 1 kcal/mol

Reactant: C=CO.CF
Product: CCC(O)F
Barrier: 75 ± 1 kcal/mol
Reaction energy: -34 ± 1 kcal/mol

Reactant: C=CO.CF
Product: [OH2+][CH-]CCF
Barrier: 103 ± 1 kcal/mol
Reaction energy: 58 ± 1 kcal/mol

Reactant: C=CCCF.C=CO
Product: CC(CC=O)CCF
Barrier: 29 ± 1 kcal/mol
Reaction energy: -33 ± 1 kcal/mol

Reactant: C=CCCF.C=CO
Product: O=CCCCCCF
Barrier: 29 ± 1 kcal/mol
Reaction energy: -33 ± 1 kcal/mol

Reactant: C=CCCF.C=CO
Product: CC(O)C/C=C/CF
Barrier: 38 ± 1 kcal/mol
Reaction energy: -24 ± 1 kcal/mol

Reactant: C=CCCF.C=CO
Product: O[C@H]1CC[C@H]1CCF
Barrier: 74 ± 1 kcal/mol
Reaction energy: -20 ± 1 kcal/mol

Reactant: C=CCCF.C=CO
Product: C=CCCCC(O)F
Barrier: 76 ± 1 kcal/mol
Reaction energy: -31 ± 1 kcal/mol